Loss of hydrogen chloride: 22 computed examples (gas phase, no zero-point energy; products apart; closed-shell steps only; from a machine-learned potential)

barrier, reaction energy in kJ/mol
SC(Cl)CCl>>Cl.S=CCCl  187 ± 2  68 ± 1
C[C@H](Cl)C[C@@H](O)Cl>>CC(Cl)/C=C\O.Cl  193 ± 2  83 ± 2
CC#C[C@]1(F)C[C@H]1CCl>>C=C1CC1(F)C#CC.Cl  302 ± 3  128 ± 3
N#C[C@](N)(CO)[C@H](P)Cl>>Cl.N#CC(N)(C=P)CO  238 ± 3  66 ± 3
O=C1CC(F)(Cl)S1>>Cl.O=C1C=C(F)S1  229 ± 2  106 ± 2
N#CCC(CCl)CC=O>>C=C(CC#N)CC=O.Cl  270 ± 3  78 ± 3
O=CCC(Cl)CO>>Cl.O=C/C=C/CO  248 ± 2  72 ± 2
ClC1C=C(CBr)CCC1>>BrCC1=CC=CCC1.Cl  204 ± 3  72 ± 3
CCC1=C(F)C(Cl)(Cl)NC1C>>CCC1=C(F)C(Cl)=NC1C.Cl  79 ± 3  24 ± 3
C=NC(=N)[C@](C)(F)[C@@H](Cl)CO>>C=NC(=N)C(C)(F)/C=C/O.Cl  277 ± 3  68 ± 3
CC(=O)N1[C@@H](C)C[C@H]1Cl>>CC(=O)N1C=CC1C.Cl  174 ± 3  117 ± 3
SC(Cl)CCl>>CC(=S)Cl.Cl  286 ± 2  37 ± 1
N=C=C1CCC1Cl>>Cl.N#CC1=CCC1  143 ± 2  -31 ± 2
C[Si](C)(C)Cl>>C=[Si](C)C.Cl  334 ± 2  338 ± 2
O=C1CC1/N=N\Cl>>Cl.N#[N+]C1=C([O-])C1  62 ± 2  9 ± 2
O=CCC(Cl)Cc1ccccc1>>Cl.O=CC/C=C/c1ccccc1  228 ± 4  73 ± 4
CC(Cl)CC=O>>C=CCC=O.Cl  237 ± 2  91 ± 2
C[C@H](Cl)[C@](C)(N)CCCl>>C=C[C@@](C)(N)[C@H](C)Cl.Cl  252 ± 3  78 ± 3
C=C(Cl)C(N)(CF)CCC>>C#CC(N)(CF)CCC.Cl  302 ± 3  135 ± 3
CC(C)(O)C(O)(Cl)/C=C/NO>>CC(C)(O)C(=O)/C=C/NO.Cl  62 ± 3  22 ± 3
CP(C)C(CC=O)CCCl>>C=CC(CC=O)P(C)C.Cl  245 ± 3  73 ± 3
C#C[C@](Cl)(CN)[C@@H](C)O>>C#C/C(=C\N)C(C)O.Cl  239 ± 3  35 ± 3